Computed reactions and barriers (gas phase, electronic energies; reactants and products apart; closed-shell steps only)

reactant: C[C@@H]1C[C@@H:1]([F:2])[CH2:3][C@H]1CS
product: C[C@@H]1C[CH:1]=[CH:3][C@H]1CS.[FH:2]
bonds: broken C1–F2, C3–H4; formed F2–H4
barrier: 57.8 ± 0.6 kcal/mol
reaction energy: 13.8 ± 0.6 kcal/mol

reactant: C[C@H]1[C@H](CS)C[C@H:2]([F:3])[CH2:1]1
product: C[C@H]1[C@H](CS)C[CH:2]=[CH:1]1.[FH:3]
bonds: broken C1–H4, C2–F3; formed F3–H4
barrier: 62.2 ± 0.6 kcal/mol
reaction energy: 14.3 ± 0.6 kcal/mol

reactant: C[C@@H]1C[C@@H](F)C[C@H:1]1[CH2:2][SH:3]
product: C[C@@H]1C[C@@H](F)C[C:1]1=[CH2:2].[SH2:3]
bonds: broken C1–H4, C2–S3; formed S3–H4
barrier: 76.2 ± 0.6 kcal/mol
reaction energy: 19.6 ± 0.6 kcal/mol

reactant: CC(O)CP[OH:1].NC1(N=O)[CH:2]=[N:3]1
product: C[C@@H](O)CP[O:1][C@@H:2]1[C@](N)(N=O)[NH:3]1
bonds: broken O1–H4; formed O1–C2, H4–N3
barrier: 41.1 ± 0.9 kcal/mol
reaction energy: -20.0 ± 0.8 kcal/mol

reactant: NC([O:5][N:4]=[NH:3])=[NH:6].OC1C[S:2]C=[CH:1]1
product: NC(=[O:5])[NH:6][CH:1]1[CH-][SH+:2]CC1O.[N:3]#[N:4]
bonds: broken N3–H7, N4–O5; formed C1–N6, S2–H7
barrier: 12.7 ± 0.9 kcal/mol
reaction energy: -55.8 ± 0.8 kcal/mol

reactant: F[C@@H]1[C@H:4](F)[C@H:5]1Cl.N#CO[CH:1]1[O:2][S:3]1
product: F[C@@H]1[C@H:4](F)[S:3][C@H:5]1Cl.N#CO[CH:1]=[O:2]
bonds: broken C1–S3, O2–S3, C4–C5; formed S3–C4, S3–C5
barrier: 45.8 ± 2.2 kcal/mol
reaction energy: -60.8 ± 0.9 kcal/mol